Isomers, calculated energies in kcal/mol (gas phase, no zero-point energy; best shapes found; from a machine-learned potential)

CCN=C=C(C)C(C)=O  0.0
C/C(O)=C(\C)C1=NC1C  14.6 ± 0.6
C/C=N\[C]/C(C)=C(/C)O  26.2 ± 0.6

C#COC1=C(C)CC(C)C1=S  0.0
C#COC1=C(S)C(C)C=C1C  6.8 ± 0.8
C#CO[C@]12C[C@H](C[C@H]1C)C2=S  18.8 ± 0.8
C#CO/C(C=S)=C(\C)CC=C  28.5 ± 0.8
C[C@H]1C[C@@]2(C)C=C=[O+]C2=C1[S-]  32.7 ± 2.1
C=C=[O+]C1=C([S-])C(C)C=C1C  34.3 ± 2.2
C=C=[O+]C1=C([S-])C(C)CC1=C  36.1 ± 2.2

CO[Si@H]1NC[C@@H]1C  0.0
CO[SiH2]/C(C)=C\N  15.3 ± 0.5
CO[SiH2]C(C)C=N  16.9 ± 0.5

CCC1[SiH2]S1  0.0
C=C(C)S[SiH3]  3.9 ± 0.3
C/C=C/S[SiH3]  4.7 ± 0.3
CCC([SiH3])=S  18.9 ± 0.3
CCC(=[SiH2])S  37.3 ± 0.4

O=CC1=C/C(=N/O)S1  0.0
O=CC#CC(=S)NO  12.6 ± 0.6
O=CC#C/C(S)=N\O  16.5 ± 0.6
O=CC#CC(S)N=O  35.4 ± 0.6
O=CC=C=C([S-])[NH+]=O  50.1 ± 2.1

N#C/N=C(\F)C(Cl)=C=O  0.0
N#CN=C=C(Cl)C(=O)F  4.0 ± 0.6
N#CN1C(=O)C(Cl)=C1F  16.1 ± 0.6

CCC(CC)N(C)C=O  0.0
CCC(C)CN(C)C=O  1.0 ± 0.6
CCC(CCC=O)NC  17.6 ± 0.6

N#C[C@H]1C[C@H]2OC[C@@H]1S2  0.0
CC1=C(C#N)C(S)CO1  2.0 ± 0.7
CC1OCC(S)=C1C#N  6.7 ± 0.7
N#C[C@]12C[C@H]1OC[C@@H]2S  23.0 ± 0.7
C=C(S)[C@@]1(C#N)C[C@H]1O  30.3 ± 0.7
N#CC1(C(S)CO)C=C1  55.2 ± 0.7
[C]1NS[C@H]2CO[C@@H]3C[C@@]132  61.7 ± 0.7
N=C=C1CC1OCC=S  75.0 ± 0.7

O=C1CS[C@]2(F)CNP[C@@H]12  0.0
CSC1(F)CNP=C1C=O  5.6 ± 0.7
CSC1(F)CNPC1=C=O  10.8 ± 0.7
CSC(F)(C=C=O)CN=P  39.7 ± 0.7
CSC1(F)CNP2=C(O)C=21  51.7 ± 0.7
C=[S+]C1(F)CNP/C1=C\[O-]  58.7 ± 0.7

N=C(N)SCl  0.0
N/C(Cl)=[NH+]\[S-]  10.5 ± 0.4
NC1(Cl)NS1  24.0 ± 0.4